Partners for C=C(C)Oc1ccccc1: lowest computed barriers found (gas phase, no zero-point energy; relative to separate molecules; closed-shell steps only; ±0.8 kcal/mol)

| partner | products | barrier (kcal/mol) | reaction energy (kcal/mol) |
|---|---|---|---|
| phosphaethene | C=C(C)OC1=C[C@@H]2C=C[C@H]1PC2 | 20.1 | -6.2 |
| hydrogen cyanide | C=C(CC=N)Oc1ccccc1 | 34.2 | -7.2 |
| methanethiol | CSC(C)(C)Oc1ccccc1 | 37.8 | -20.9 |
| hydroxylamine | CC(C)(NO)Oc1ccccc1 | 48.5 | -23.9 |
| ammonia | CC(C)(N)Oc1ccccc1 | 59.5 | -18.5 |